Calculated reactions, lowest barriers found (gas phase, electronic energies; relative to separate molecules; products apart, ions in contact)

reaction, reaction energy, barrier (kJ/mol)
C=C(CCl)/C(=C/C)CC -> CCC1=C(CCl)CC1C | 21 ± 3 | 171 ± 3
ClCNN1CC1.OC#CN1CS1 -> OC(=C=NCS)C1CN1NCCl | -246 ± 4 | 166 ± 4
C=C(N)C(=C)OC(C)=O -> C=C1OC(=C)C(C)(N)O1 | 36 ± 3 | 210 ± 3
C=C(N)C(=C)OC(C)=O -> C=C1OC(C)(O)CC1=N | -3 ± 3 | 217 ± 3
C=C(N)C(=C)OC(C)=O -> C#CC(=C)N.CC(=O)O | 118 ± 3 | 256 ± 3
C=C(N)C(=C)OC(C)=O -> C=C(N)C(C)=O.C=C=O | 87 ± 3 | 260 ± 3
C=C(N)C(=C)OC(C)=O -> C=C(OC(C)=O)C(C)=N | -14 ± 3 | 268 ± 3
C=C(N)C(=C)OC(C)=O -> C=C(N)C(=C)O.C=C=O | 145 ± 3 | 299 ± 3
CC/C(C)=C(\N)C=O -> C=C(CC)/C(N)=C\O | 65 ± 2 | 160 ± 2
CC/C(C)=C(\N)C=O -> CCC1(C)OC=C1N | 115 ± 2 | 236 ± 2
CC/C(C)=C(\N)C=O -> CC1(/C(N)=C\O)CC1 | 94 ± 2 | 268 ± 3
CC/C(C)=C(\N)C=O -> CC/C(C)=C1\NC1O | 145 ± 2 | 277 ± 9
CC/C(C)=C(\N)C=O -> CC[C@@H]1C[C@@]1(N)C=O | 48 ± 2 | 305 ± 9
CC/C(C)=C(\N)C=O -> CC1(/C(N)=C/O)CC1 | 82 ± 2 | 416 ± 2
CC(=S)C(O)(O)S -> CC(=S)C(O)=S.O | 16 ± 2 | 139 ± 2
CC(=S)C(O)(O)S -> CC(=S)C(=O)S.O | 10 ± 2 | 183 ± 2
CC(=S)C(O)(O)S -> C=C(S)C(O)(O)S | 34 ± 2 | 269 ± 2
C/N=c1\[nH]onc1C.CC1=C(S)C1C -> C/[NH+]=c1\[nH]onc1C.CC1=C([S-])C1C | 9 ± 4 | 12 ± 4